Lowest calculated barriers found (electronic energies, gas phase; relative to separate molecules; products apart, ions in contact; closed-shell steps only; machine-learned potential)

{
 "reactant": "CCC[C@@H](F)[C@@H](C)O",
 "reactions_kcal_mol": [
  {
   "product": "CC/C=C/C(C)O.F",
   "barrier": 64.1,
   "reaction_energy": 16.5,
   "error": 0.6,
   "type": "loss of hydrogen fluoride"
  },
  {
   "product": "CCC/C=C(\\C)O.F",
   "barrier": 68.5,
   "reaction_energy": 12.3,
   "error": 0.6,
   "type": "loss of hydrogen fluoride"
  },
  {
   "product": "C=CC(F)CCC.O",
   "barrier": 74.0,
   "reaction_energy": 17.2,
   "error": 0.6,
   "type": "loss of water"
  },
  {
   "product": "C/C=C(/F)CCC.O",
   "barrier": 78.2,
   "reaction_energy": 14.5,
   "error": 0.6,
   "type": "loss of water"
  },
  {
   "product": "C.CCCC(F)C=O",
   "barrier": 91.2,
   "reaction_energy": 15.8,
   "error": 0.6,
   "type": "loss of methane"
  },
  {
   "product": "CC=O.CCCCF",
   "barrier": 95.4,
   "reaction_energy": 18.0,
   "error": 0.6,
   "type": "loss of acetaldehyde"
  }
 ]
}

{
 "reactant": "CC(C)CC(N)Cl",
 "reactions_kcal_mol": [
  {
   "product": "CC(C)CC=N.Cl",
   "barrier": 23.3,
   "reaction_energy": 18.8,
   "error": 0.5,
   "type": "loss of hydrogen chloride"
  },
  {
   "product": "CC(C)/C=C\\N.Cl",
   "barrier": 78.5,
   "reaction_energy": 20.8,
   "error": 0.5,
   "type": "loss of hydrogen chloride"
  },
  {
   "product": "CC(C)CC(=N)Cl.[H][H]",
   "barrier": 108.8,
   "reaction_energy": 28.9,
   "error": 0.5,
   "type": "loss of hydrogen"
  }
 ]
}

{
 "reactant": "NC1=C(N)ONC1",
 "reactions_kcal_mol": [
  {
   "product": "N=C=C(N)CNO",
   "barrier": 71.6,
   "reaction_energy": 20.9,
   "error": 0.5
  },
  {
   "product": "C=NO/C(N)=C/N",
   "barrier": 85.2,
   "reaction_energy": 7.0,
   "error": 2.1
  }
 ]
}

{
 "reactant": "CCC1=C2CC2(C)CNC1=O",
 "reactions_kcal_mol": [
  {
   "product": "CCC1=C2CC2(C)CN=C1O",
   "barrier": 46.2,
   "reaction_energy": 12.4,
   "error": 0.8,
   "type": "[1,3] hydrogen shift"
  },
  {
   "product": "CCC1=C([O-])[NH+]=C[C@@]2(C)C[C@H]12",
   "barrier": 65.0,
   "reaction_energy": 54.3,
   "error": 0.8,
   "type": "hydrogen shift"
  },
  {
   "product": "CC[C@@]12C(=O)N1C[C@@]1(C)C[C@H]12",
   "barrier": 92.4,
   "reaction_energy": 13.1,
   "error": 0.8
  }
 ]
}

{
 "reactant": "C=CCC(C)(NC)SS",
 "reactions_kcal_mol": [
  {
   "product": "C=CC/C(C)=N/C.SS",
   "barrier": 29.5,
   "reaction_energy": 17.7,
   "error": 0.7
  },
  {
   "product": "C/N=C(/C)SS.C=CC",
   "barrier": 47.3,
   "reaction_energy": 13.3,
   "error": 0.7,
   "type": "loss of propene"
  },
  {
   "product": "C=C(NC)SS.C=CC",
   "barrier": 60.9,
   "reaction_energy": 19.1,
   "error": 0.6,
   "type": "loss of propene"
  },
  {
   "product": "C=CCC(=C)SS.CN",
   "barrier": 70.3,
   "reaction_energy": 21.0,
   "error": 0.6,
   "type": "loss of methylamine"
  }
 ]
}

{
 "reactant": "O=CCC(O)CC[SiH3]",
 "reactions_kcal_mol": [
  {
   "product": "OC1CCO[SiH2]CC1",
   "barrier": 41.0,
   "reaction_energy": -34.6,
   "error": 0.6
  },
  {
   "product": "O=CCC1CC[SiH2]O1.[H][H]",
   "barrier": 46.6,
   "reaction_energy": -8.7,
   "error": 0.6,
   "type": "loss of hydrogen"
  },
  {
   "product": "O[C@@H]1C[C@H](CC[SiH3])O1",
   "barrier": 56.1,
   "reaction_energy": 12.7,
   "error": 0.6
  },
  {
   "product": "C=CO.O/C=C/C[SiH3]",
   "barrier": 61.3,
   "reaction_energy": 32.9,
   "error": 0.6
  },
  {
   "product": "O/C=C\\C(O)CC[SiH3]",
   "barrier": 73.6,
   "reaction_energy": 8.4,
   "error": 0.6,
   "type": "[1,3] hydrogen shift"
  },
  {
   "product": "O.O=CC/C=C\\C[SiH3]",
   "barrier": 74.0,
   "reaction_energy": 15.3,
   "error": 0.6,
   "type": "loss of water"
  },
  {
   "product": "CC=O.O=CCC[SiH3]",
   "barrier": 92.1,
   "reaction_energy": 15.5,
   "error": 0.6,
   "type": "loss of acetaldehyde"
  }
 ]
}

{
 "reactant": "CCC1(F)CS1.CCSOC",
 "reactions_kcal_mol": [
  {
   "product": "C/C=[S+]\\OC.CCC(C)(F)[S-]",
   "barrier": 60.2,
   "reaction_energy": 42.6,
   "error": 2.1
  },
  {
   "product": "CCCC(F)(CC)SSOC",
   "barrier": 91.8,
   "reaction_energy": -30.2,
   "error": 2.2
  }
 ]
}

{
 "reactant": "CC(Br)C=C=N.CN1OC(=O)O1",
 "reactions_kcal_mol": [
  {
   "product": "C[C@@H](Br)[C@@H](C#N)C1(O)ON(C)O1",
   "barrier": 29.3,
   "reaction_energy": -18.2,
   "error": 0.8,
   "type": "addition"
  },
  {
   "product": "CC(Br)C=C=NC1(O)ON(C)O1",
   "barrier": 47.2,
   "reaction_energy": 7.4,
   "error": 0.9,
   "type": "addition"
  }
 ]
}